Lowest calculated barriers found (gas phase, electronic energies; reactants and products apart; closed-shell steps only)

reaction, barrier, reaction energy (kcal/mol)
BOCC1CB1C -> BO/C=C\CBC | 18 ± 1 | -12 ± 1
C=C(BC)/C(C)=C/C -> C=C1B(C)[C@@H](C)[C@@H]1C | 44 ± 1 | 1 ± 1
C=C(BC)/C(C)=C/C -> C/B=C(C)\C(C)=C\C | 49 ± 1 | 16 ± 1
C=C(BC)/C(C)=C/C -> C=C1[C@@H](C)[C@]1(C)BC | 65 ± 2 | 17 ± 1
CSC[C@@H](C#N)[C@@H]1CO1 -> CSC/C(C#N)=C/CO | 58 ± 1 | -13 ± 1
CSC[C@@H](C#N)[C@@H]1CO1 -> CSCC(C#N)C(C)=O | 62 ± 2 | -27 ± 1
CSC[C@@H](C#N)[C@@H]1CO1 -> C=C(C#N)C1CO1.CS | 69 ± 1 | 22 ± 1
CSC[C@@H](C#N)[C@@H]1CO1 -> CSC/C=C\COC#N | 72 ± 1 | 5 ± 1
CSC[C@@H](C#N)[C@@H]1CO1 -> N=C1CSC[C@@H]1[C@@H]1CO1 | 95 ± 1 | -2 ± 1
C=C(C=O)CP.C=C1N[SiH]1C -> C[Si@@H]1N=C1CC[C@H](C=O)CP | 19 ± 1 | -25 ± 1
C=C(C=O)CP.C=C1N[SiH]1C -> C=C1N(C/C(=C\O)CP)[SiH]1C | 22 ± 1 | -12 ± 1
C=C(C=O)CP.C=C1N[SiH]1C -> C[Si@@H]1N=C1C[C@@](C)(C=O)CP | 28 ± 1 | -26 ± 1
C=C(COC)C(=N)NC -> C=C(C)C(=N)NC.C=O | 48 ± 1 | 8 ± 1
C=C(COC)C(=N)NC -> C=C(C#N)COC.CN | 64 ± 1 | 16 ± 1
C=C(COC)C(=N)NC -> CNC1=NC1(C)COC | 78 ± 2 | 22 ± 1
CC(C=O)C(N)N -> C/C=C/O.N=CN | 36 ± 1 | 20 ± 1
CC(C=O)C(N)N -> CC(CO)C(=N)N | 51 ± 1 | -6 ± 1
CC(C=O)C(N)N -> C[C@H]1[C@H](N)N[C@@H]1O | 52 ± 1 | 9 ± 1
CC(C=O)C(N)N -> C[C@@H]1[C@@H](N)N[C@@H]1O | 52 ± 1 | 12 ± 1
CC(C=O)C(N)N -> CC(C=N)C=O.N | 55 ± 1 | 16 ± 1
CC(C=O)C(N)N -> C/C(=C/O)C(N)N | 76 ± 1 | 4 ± 1
C=COC(C)(C)CO -> C=C(C)CO.CC=O | 42 ± 1 | 9 ± 1
C=COC(C)(C)CO -> CC(C)=CO.CC=O | 47 ± 1 | 4 ± 1
C=COC(C)(C)CO -> C=C(C)CO.C=CO | 64 ± 1 | 18 ± 1
C=COC(C)(C)CO -> C=CO.CC(C)=CO | 67 ± 1 | 13 ± 1
C=COC(C)(C)CO -> CC1(C)COCCO1 | 74 ± 1 | -10 ± 1
C=COC(C)(C)CO -> CC(C)(CO)CC=O | 75 ± 2 | -15 ± 1
C=COC(C)(C)CO -> C=COCC(C)(C)O | 80 ± 1 | -4 ± 1
C=COC(C)(C)CO -> C=COC(C)C.C=O | 98 ± 1 | 20 ± 1
CC1(N[SiH2]F)NNPC1(C)C -> CC1(N[SiH2]F)[NH2+]N[P-]C1(C)C | 53 ± 1 | 42 ± 1
CC1(N[SiH2]F)NNPC1(C)C -> CC1=NNPC1(C)C.N[SiH2]F | 55 ± 1 | 1 ± 1
CC1(N[SiH2]F)NNPC1(C)C -> C/C(=N/[SiH2]F)NNPC(C)C | 86 ± 1 | 5 ± 1
CC1(N[SiH2]F)NNPC1(C)C -> CC(C)=C(C)N[SiH](N)F.N=P | 103 ± 1 | -12 ± 1
CC1(N[SiH2]F)NNPC1(C)C -> CC(C)C(C)(NN=P)N[SiH2]F | 104 ± 1 | 15 ± 1
C=NC(C)(O)OCC -> C=NC(C)=O.CCO | 41 ± 1 | 8 ± 1
C=NC(C)(O)OCC -> C/N=C(\C)O.CC=O | 41 ± 1 | 1 ± 1
C=NC(C)(O)OCC -> C=N.CCOC(C)=O | 47 ± 1 | -2 ± 1
C=NC(C)(O)OCC -> C=NC(=C)O.CCO | 63 ± 1 | 23 ± 1
C=NC(C)(O)OCC -> C=NC(=C)OCC.O | 69 ± 1 | 18 ± 1
C=NC(C)(O)OCC -> C.C=NC(=O)OCC | 83 ± 1 | -2 ± 1
C=CC#CC(C)=C=O -> CC1=C=C=CCC1=O | 52 ± 1 | 20 ± 1
C=CC#CC(C)=C=O -> C=C=C=C1C(C)=C1O | 73 ± 1 | 46 ± 1
C=CC#CC(C)=C=O -> C=C=C=C=C(C)C=O | 76 ± 1 | 13 ± 1
C=CC#CC(C)=C=O -> C=C/C=C1/C(=C)C1=O | 77 ± 1 | 20 ± 1
OC(CCl)N=S.O[SiH]1COC1 -> OC(CCl)[N+]1([S-])COC[SiH]1O | 3 ± 2 | -52 ± 2
OC(CCl)N=S.O[SiH]1COC1 -> OC(CCl)NS[Si]1(O)COC1 | 14 ± 2 | -58 ± 2
OC(CCl)N=S.O[SiH]1COC1 -> OC(CCl)N(S)O[SiH]1COC1 | 55 ± 2 | 12 ± 2
C[C@@H]1SC[C@@]1(C)Cl -> C=C1CSC1C.Cl | 50 ± 1 | 24 ± 1
C[C@@H]1SC[C@@]1(C)Cl -> CC1=C(C)SC1.Cl | 58 ± 1 | 19 ± 1
C[C@@H]1SC[C@@]1(C)Cl -> CC1=CSC1C.Cl | 59 ± 1 | 22 ± 1
C[C@@H]1SC[C@@]1(C)Cl -> C=CC(C)(Cl)CS | 59 ± 2 | 7 ± 1
C[C@@H]1SC[C@@]1(C)Cl -> CC(C)C1(Cl)CS1 | 88 ± 1 | 4 ± 1